Computed reactions, easiest found (electronic energies, gas phase; products apart)

{"reactant": "NC(=O)CC(=O)SCC1CO1", "reactions_kj_mol": [{"product": "N=C(O)CC(=O)SCC1CO1", "reaction_energy": 55, "barrier": 201, "error": 3, "type": "[1,3] hydrogen shift"}, {"product": "O=C1C[C@](O)(SC[C@H]2CO2)N1", "reaction_energy": 96, "barrier": 252, "error": 3}, {"product": "NC(=O)CC(=O)S/C=C\\CO", "reaction_energy": -42, "barrier": 256, "error": 3}, {"product": "CC(=O)CSC(=O)CC(N)=O", "reaction_energy": -117, "barrier": 261, "error": 9}, {"product": "NC(=O)CC(=O)SCCC=O", "reaction_energy": -87, "barrier": 264, "error": 9}, {"product": "NC(=O)CC(=O)S/C=C/CO", "reaction_energy": -41, "barrier": 266, "error": 3}, {"product": "[NH3+]/C([O-])=C\\C(=O)SCC1CO1", "reaction_energy": 96, "barrier": 276, "error": 3, "type": "[1,3] hydrogen shift"}, {"product": "N=C1C[C@](O)(SC[C@H]2CO2)O1", "reaction_energy": 144, "barrier": 284, "error": 3}, {"product": "NC(=O)/C=C(\\O)SCC1CO1", "reaction_energy": 27, "barrier": 288, "error": 3, "type": "[1,3] hydrogen shift"}, {"product": "C=C1CO1.NC(=O)CC(O)=S", "reaction_energy": 147, "barrier": 296, "error": 3}]}